Calculated start, saddle point and product (electronic energies, gas phase; from a machine-learned potential, ±0.5 kcal/mol)

CC(=O)SCCCl → C=CCl.CC(O)=S

14
reactant, positions in Å
C 2.4 -0.8 -0.6
C 1.2 -0.2 0.1
O 1.0 -0.3 1.2
S 0.1 0.6 -1.0
C -1.1 1.1 0.2
C -2.1 0.0 0.6
Cl -3.1 -0.5 -0.8
H 2.1 -1.7 -1.2
H 3.1 -1.1 0.1
H 2.8 -0.1 -1.3
H -0.6 1.5 1.0
H -1.7 2.0 -0.3
H -1.5 -0.9 0.9
H -2.8 0.4 1.3

14
transition state, 56.9 kcal/mol above the reactant
C 2.1 -1.0 -0.8
C 1.1 -0.2 -0.0
O 0.6 -0.7 1.0
S 0.8 1.4 -0.5
C -1.5 1.4 0.2
C -1.8 0.2 0.7
Cl -2.5 -1.0 -0.3
H 1.5 -1.8 -1.4
H 2.8 -1.5 -0.1
H 2.7 -0.4 -1.5
H -1.3 2.2 0.9
H -1.7 1.6 -0.8
H -0.5 -0.3 1.0
H -2.2 0.1 1.7

14
product, 25.3 kcal/mol relative to the reactant
C 2.5 -1.0 -1.0
C 1.4 -0.1 -0.5
O 0.6 -0.7 0.3
S 1.3 1.5 -0.9
C -2.1 1.3 0.7
C -2.6 0.2 1.1
Cl -3.0 -1.1 0.1
H 2.1 -1.8 -1.5
H 3.1 -1.4 -0.2
H 3.2 -0.5 -1.7
H -1.9 2.1 1.4
H -1.9 1.5 -0.4
H -0.1 -0.1 0.5
H -2.7 -0.0 2.2

Bond lengths, start to saddle to product (Å; atoms in order): S4-C5 1.80, 2.33, 3.75; C6-H13 1.08, 1.42, 2.54; O3-H13 2.62, 1.17, 0.97